Computed reactions, easiest found (gas phase, no zero-point energy; products apart; closed-shell steps only; ±0.6 kcal/mol)

{"reactant": "C/C=C(\\CNCN)NO", "reactions_kcal_mol": [{"product": "C=CC(=N)CNCN.O", "barrier": 48.0, "reaction_energy": -25.2, "type": "loss of water"}, {"product": "CC/C(CNCN)=N/O", "barrier": 54.8, "reaction_energy": -13.9, "type": "[1,3] hydrogen shift"}, {"product": "C/C=C(\\CN)NO.C=N", "barrier": 56.1, "reaction_energy": 18.0}, {"product": "C=NC/C(=C\\C)NO.N", "barrier": 58.8, "reaction_energy": 12.2, "type": "loss of ammonia"}]}